Loss of carbon monoxide, calculated (gas phase, no zero-point energy; products apart; closed-shell steps only; ±3 kJ/mol)

(reaction energy, barrier; kJ/mol)
CC1(C)PCC1=C=O | CC1(C)C2CP21.[C-]#[O+] | -4 | 200
CC(=C=O)C(O)CS | C[C@H]1SC[C@H]1O.[C-]#[O+] | -6 | 220
C=C1CSC(N)C(=O)O1 | C=C1CSC(N)O1.[C-]#[O+] | 46 | 251
O=C(Cl)S[C@]12C[C@H]1O2 | ClS[C@]12C[C@H]1O2.[C-]#[O+] | 55 | 273
O=CN1CCN=C2CCOC21 | C1CNC2OCCC2=N1.[C-]#[O+] | 69 | 354